Calculated reactions, lowest barriers found (gas phase, electronic energies; products apart; machine-learned potential, ±0.6 kcal/mol)

{"reactant": "CC(C)CC(N)C#N", "reactions_kcal_mol": [{"product": "CC(C)CC=N.[C-]#[NH+]", "reaction_energy": 39.4, "barrier": 54.2}, {"product": "C=C(C)C.N=C=CN", "reaction_energy": 52.5, "barrier": 72.4}, {"product": "CC(C)/C=C/C#N.N", "reaction_energy": 12.8, "barrier": 75.7, "type": "loss of ammonia"}, {"product": "C[C@H]1CC(=N)[C@H](N)C1", "reaction_energy": 0.1, "barrier": 95.6}]}